Calculated barriers (gas phase, electronic energies)

**C#C/C(F)=N\C(C)O**

| product | barrier (kcal/mol) | kind |
|---|---|---|
| C=C=C(F)/N=C(\C)O | 37 ± 1 | [1,5] hydrogen shift |
| C=C=C(F)/N=C(/C)O | 42 ± 1 | [1,5] hydrogen shift |
| C/C=N/C(F)=C=CO | 51 ± 1 | [1,5] shift of a group |
| C/C=N\C(F)=C=CO | 52 ± 1 | [1,5] shift of a group |
| C=C1OC(C)N=C1F | 58 ± 1 |  |
| C#C/C(F)=N\C=C.O | 73 ± 1 | loss of water |
| CC=C=C(F)/N=C\O | 78 ± 1 | [1,5] shift of a group |

**C[C@H]1N2N[C@]12Br**

| product | barrier (kcal/mol) | kind |
|---|---|---|
| C/C=N\C(=N)Br | 24 ± 2 |  |
| C/C=C(\Br)N=N | 36 ± 2 |  |
| CC1N=[NH+][C-]1Br | 37 ± 2 | ring opening |
| CC(Br)C1=NN1 | 41 ± 2 |  |
| CC1N=C1NBr | 41 ± 2 |  |
| C[C-]1N2[NH2+]C12Br | 68 ± 1 | hydrogen shift |

**C/C=C(\C)C(=S)C(=O)CS**

| product | barrier (kcal/mol) | kind |
|---|---|---|
| C/C=C(\C)C1(S)SCC1=O | 36 ± 1 |  |
| C/C=C(\C)C1SSCC1=O | 45 ± 1 |  |
| C/C=C(\C)[C-]1[S+]2SCC12O | 47 ± 1 |  |
| C[C@H]1SCC(=O)C(=S)[C@@H]1C | 47 ± 1 |  |
| C/C=C(\C)C(=S)C=O.C=S | 114 ± 1 |  |

**C=CC1(C)OCN=C1O**

| product | barrier (kcal/mol) | kind |
|---|---|---|
| C/C=C(\C)OCN=C=O | 41 ± 1 |  |
| C=CC1(C)OCNC1=O | 44 ± 1 | [1,3] hydrogen shift |
| C[C@H]1[C@@]2(C)OC=N[C@@]12O | 49 ± 1 |  |
| C.C=Cc1ocnc1O | 70 ± 1 | loss of methane |
| CC12CCOC1=NCO2 | 80 ± 1 |  |
| C=CC(C)OCN=C=O | 84 ± 1 |  |